Isomers by computed energy, kcal/mol (electronic energies, gas phase; best shapes found; machine-learned potential, ±0.6 kcal/mol)

| isomer | energy |
|---|---|
| CC(C(F)=S)N(C)N | 0.0 |
| C/C(=C(/F)S)N(C)N | 8.9 |
| C/C(=C(\F)[S-])N(C)[NH3+] | 17.9 |
| C/C(=C(/F)[S-])N(C)[NH3+] | 34.2 |